Isomers, calculated energies in kJ/mol (electronic energies, gas phase; best shapes found)

CC(C)=C1OC=CC1=O  0
C=C(C)C1OC=CC1=O  26 ± 2
C=C(C)c1occc1O  30 ± 2

---

F[C@@H]1CCC[C@@H](S)C1  0
F[C@@H]1CCC[C@H]1CS  31 ± 2
CC(F)CCCC=S  84 ± 2
C=C(S)CCCCF  101 ± 2

---

C#CC(/N=C/N)=C(/C)CC  0
C=C=C(/N=C/N)C(=C)CC  13 ± 3
C#C/C(=N\CN)C(=C)CC  58 ± 3

---

N=C1NC=C2CC=C2C1N  0
C=CC1=C=CNC(=N)C1N  106 ± 3
C=CC1=C=CN=C(N)C1N  107 ± 3

---

CCC1=C(F)SCO1  0
CC=C=C(F)SCO  92 ± 2
C=[O+]/C(CC)=C(/F)[S-]  169 ± 2
CCC1O[CH-][S+]=C1F  174 ± 9

---

SCOCc1ccc(Cl)cc1  0
S[C@@H]1OCC2=CCC(Cl)=C[C@@H]21  65 ± 3
ClC1=CCC2(C=C1)COCS2  69 ± 3
ClC1=C[C@@H]2SCOC[C@H]2C=C1  70 ± 3